Substituent effects on [R]C=CC(=O)OC with water (addition), calculated (gas phase, no zero-point energy; relative to separate molecules; closed-shell steps only; lowest routes found)

R = dimethylamino: COC(=O)/C=C/N(C)C.O → COC(=O)C(O)CN(C)C

barrier, kcal/mol
COC(=O)/C=C/C(N)=O.O → COC(=O)C(O)CC(N)=O: 53.2 ± 0.7
COC(=O)/C=C/C(=O)OC.O → COC(=O)CC(O)C(=O)OC: 54.8 ± 0.5
COC(=O)/C=C/CCl.O → COC(=O)C(O)CCCl: 61.0 ± 0.6
COC(=O)/C=C/C1CO1.O → COC(=O)[C@H](O)C[C@@H]1CO1: 61.5 ± 0.4
COC(=O)/C=C/CC(C)=O.O → COC(=O)C(O)CCC(C)=O: 62.6 ± 0.4
COC(=O)/C=C/CC(=O)O.O → COC(=O)C(O)CCC(=O)O: 62.8 ± 0.4
COC(=O)/C=C/c1ccc(Cl)cc1.O → COC(=O)C(O)Cc1ccc(Cl)cc1: 63.0 ± 1.0
C=CC/C=C/C(=O)OC.O → C=CCCC(O)C(=O)OC: 63.8 ± 0.4
COC(=O)/C=C/CN.O → COC(=O)C(O)CCN: 64.3 ± 0.6
COC(=O)/C=C/c1ccc(C)cc1.O → COC(=O)C(O)Cc1ccc(C)cc1: 64.7 ± 0.6
C/C=C/C(=O)OC.O → CCC(O)C(=O)OC: 64.7 ± 0.3
COC(=O)/C=C/N(C)C.O → COC(=O)C(O)CN(C)C: 75.7 ± 0.7